Isomers by computed energy, eV (electronic energies, gas phase; best shapes found; from a machine-learned potential)

isomer,energy
CC[C@@H](O)[C@@]1(CN)CN1,0.00
C[C@@H](CO)[C@@]1(CN)CN1,0.18 ± 0.03
CC(CO)C1(N)CNC1,0.21 ± 0.03

---

isomer,energy
[C-]#[N+]CN/C(C#CF)=N/C,0.00
C[N-]C1=C=C(F)C#[N+]CN1,0.33 ± 0.03
[C-]#[N+]/C=[NH+]\C(=C=CF)[N-]C,1.54 ± 0.09